Calculated reactions, lowest barriers found (electronic energies, gas phase; reactants and products apart; ±0.7 kcal/mol)

From NO.O=P(O)(O)OCCCl

| product | barrier (kcal/mol) | reaction energy (kcal/mol) | kind |
|---|---|---|---|
| NOP(O)(O)(O)OCCCl | 23.1 | -1.6 | addition |
| ONP(O)(O)(O)OCCCl | 35.4 | 14.1 | addition |
| NOP(=O)(O)O.OCCCl | 42.6 | 1.2 |  |
| O.O=P(O)(NO)OCCCl | 52.8 | 10.6 |  |

From NO.O=P(O)(O)OCBr

| product | barrier (kcal/mol) | reaction energy (kcal/mol) | kind |
|---|---|---|---|
| NOP(O)(O)(O)OCBr | 23.3 | 0.2 | addition |
| ONP(O)(O)(O)OCBr | 34.9 | 18.9 | addition |

From CS(=O)COP(=O)(O)O.NO

| product | barrier (kcal/mol) | reaction energy (kcal/mol) | kind |
|---|---|---|---|
| CS(=O)COP(O)(O)(O)ON | 33.3 | 8.1 | addition |
| CS(O)(COP(=O)(O)O)NO | 46.1 | 43.5 | addition |